Lowest calculated barriers found (gas phase, electronic energies; products apart; closed-shell steps only; machine-learned potential)

BC[C@H](CON)[C@H](C)CO

| product | barrier (kcal/mol) | reaction energy (kcal/mol) | kind |
|---|---|---|---|
| BCC(CC)CON.C=O | 91 ± 1 | 17 ± 1 | loss of formaldehyde |

CC1=[O+][BH2-]C(C)CC(Br)=C1C

| product | barrier (kcal/mol) | reaction energy (kcal/mol) | kind |
|---|---|---|---|
| CC1=C(C)[C@H](Br)C[C@H](C)BO1 | 13 ± 1 | -36 ± 1 | hydrogen shift |

CC1=C(Br)C=CCN1N

| product | barrier (kcal/mol) | reaction energy (kcal/mol) | kind |
|---|---|---|---|
| C=C/C=C(Br)\C(C)=N\N | 28 ± 1 | 4 ± 1 | ring opening |
| CC1=NCC(N)C=C1Br | 40 ± 2 | -26 ± 1 | [1,5] shift of a group |
| CC1C(Br)=CC=CN1N | 49 ± 1 | -4 ± 1 | [1,5] hydrogen shift |
| C[C-]1C(Br)=CCC[N+]1=N | 58 ± 2 | 6 ± 1 | [1,4] hydrogen shift |
| CC1=[N+]([NH-])CC=CC1Br | 72 ± 1 | 7 ± 1 | [1,4] hydrogen shift |

NC1=NCCCO1

| product | barrier (kcal/mol) | reaction energy (kcal/mol) | kind |
|---|---|---|---|
| N=C1NCCCO1 | 48 ± 1 | 4 ± 1 | [1,3] hydrogen shift |
| C=C.C=NC(N)=O | 48 ± 1 | 24 ± 1 | retro-[4+2] cycloaddition |
| N=C=NCCCO | 63 ± 1 | 20 ± 1 |  |
| C=CCNC(N)=O | 71 ± 1 | -5 ± 1 |  |
| C=CC/N=C(/N)O | 78 ± 1 | 12 ± 1 |  |

CCC1=C(O)C(=O)NC1

| product | barrier (kcal/mol) | reaction energy (kcal/mol) | kind |
|---|---|---|---|
| CCC1C=[NH+]C([O-])=C1O | 57 ± 1 | 46 ± 1 | [1,2] hydrogen shift |
| CCC1=C(O)C(O)=NC1 | 58 ± 1 | 15 ± 1 | [1,3] hydrogen shift |
| C.C=C1CNC(=O)C1=O | 78 ± 1 | 24 ± 1 | loss of methane |
| CCC1CNC(=O)C1=O | 81 ± 1 | 4 ± 1 |  |
| CC/C(=C\O)CN=C=O | 89 ± 1 | 21 ± 1 |  |
| CCc1c[nH]c(O)c1O | 109 ± 1 | 20 ± 1 | [1,5] hydrogen shift |

COC1NSC1=C=N

| product | barrier (kcal/mol) | reaction energy (kcal/mol) | kind |
|---|---|---|---|
| COC1NC(=N)C1=S | 36 ± 2 | -27 ± 1 | [1,3] shift of a group |
| COC(C#C[NH-])[NH+]=S | 42 ± 2 | 34 ± 2 | ring opening |
| CO.N#CC1=CNS1 | 49 ± 1 | -10 ± 1 | loss of methanol |